Loss of methanol: 6 computed examples (gas phase, electronic energies; products apart; closed-shell steps only)

reaction energy, barrier in kcal/mol
C=NC(C)(CCC)OC | C=N/C(C)=C\CC.CO | 18.7 ± 0.6 | 62.2 ± 0.7
CCSC/C(C)=N/O | CCSCC#N.CO | -9.8 ± 0.6 | 101.2 ± 0.7
C/C=C/C(C)(O)OC | C=C(O)/C=C/C.CO | 18.6 ± 0.3 | 69.0 ± 0.3
COC(S)=C=C(C)CN | CC(=C=C=S)CN.CO | 13.3 ± 0.6 | 39.9 ± 0.6
O=C1OCC1(S)CO | CO.O=C1OCC1=S | 30.7 ± 0.6 | 87.3 ± 0.6
CC/C=C/C(C)(F)OC | CCC=C=C(C)F.CO | 39.9 ± 0.6 | 82.8 ± 0.6